Easiest reactions found, calculated (electronic energies, gas phase; reactants and products apart; closed-shell steps only)

reactant: CCO[C@H]1C[C@@H]1COC
product: CCO/C(C)=C/COC
barrier: 71.3 ± 0.4 kcal/mol
reaction energy: -9.3 ± 0.4 kcal/mol

reactant: C=C1CC(=N)S1.FCOC#CCl
product: N=C1C[C@]2(C[C@@]2(Cl)[C]OCF)S1
barrier: 34.7 ± 0.8 kcal/mol
reaction energy: -7.9 ± 0.8 kcal/mol

reactant: C=C1CC(=N)S1.FCOC#CCl
product: C=C1C=C(N/C(Cl)=C/OCF)S1
barrier: 42.2 ± 0.8 kcal/mol
reaction energy: -41.9 ± 0.8 kcal/mol

reactant: C=C(O)N1C=NNCC1
product: C1=NNCCN1.C=C=O
barrier: 40.9 ± 0.6 kcal/mol
reaction energy: 15.0 ± 0.6 kcal/mol

reactant: C=C(O)N1C=NNCC1
product: CC(=O)N1C=NNCC1
barrier: 41.7 ± 0.6 kcal/mol
reaction energy: -25.7 ± 0.6 kcal/mol

reactant: C=C(O)N1C=NNCC1
product: C=CN/N=C\N=C(/C)O
barrier: 55.2 ± 0.7 kcal/mol
reaction energy: -2.4 ± 0.7 kcal/mol

reactant: C=C(O)N1C=NNCC1
product: C=C(O)N(C=N)CC=N
barrier: 68.0 ± 2.1 kcal/mol
reaction energy: -8.5 ± 0.6 kcal/mol

reactant: C=C(O)N1C=NNCC1
product: C=C.C=C(O)/N=C/N=N
barrier: 69.6 ± 0.7 kcal/mol
reaction energy: 42.8 ± 0.7 kcal/mol

reactant: C=C(O)N1C=NNCC1
product: C=C(O)N1C=N[NH2+]C[CH-]1
barrier: 73.7 ± 0.6 kcal/mol
reaction energy: 58.4 ± 0.6 kcal/mol

reactant: C=C(O)N1C=NNCC1
product: C#CN1C=NNCC1.O
barrier: 82.9 ± 0.6 kcal/mol
reaction energy: 35.5 ± 0.6 kcal/mol

reactant: C=C(O)N1C=NNCC1
product: C=N/N=C\N(C)C(=C)O
barrier: 113.5 ± 0.6 kcal/mol
reaction energy: 14.6 ± 0.6 kcal/mol

reactant: C/C(=N\C(=O)Br)C(O)S
product: Br.C[C@]1(N=C=O)S[C@H]1O
barrier: 26.3 ± 0.6 kcal/mol
reaction energy: 10.0 ± 0.6 kcal/mol

reactant: C/C(=N\C(=O)Br)C(O)S
product: Br.C=C(N=C=O)C(O)S
barrier: 34.3 ± 0.6 kcal/mol
reaction energy: 13.0 ± 0.6 kcal/mol

reactant: C/C(=N\C(=O)Br)C(O)S
product: C/C(C=S)=N\C(=O)Br.O
barrier: 37.4 ± 0.6 kcal/mol
reaction energy: 13.9 ± 0.6 kcal/mol

reactant: C/C(=N\C(=O)Br)C(O)S
product: C/C(C=O)=N\C(=O)Br.S
barrier: 52.2 ± 0.6 kcal/mol
reaction energy: 14.6 ± 0.6 kcal/mol

reactant: C[C@H](CF)[C@H](O)S
product: CC(C=S)CF.O
barrier: 41.8 ± 0.5 kcal/mol
reaction energy: 14.0 ± 0.5 kcal/mol

reactant: C[C@H](CF)[C@H](O)S
product: CC(C=O)CF.S
barrier: 49.5 ± 0.5 kcal/mol
reaction energy: 12.7 ± 0.5 kcal/mol

reactant: C[C@H](CF)[C@H](O)S
product: C/C(=C\O)CF.S
barrier: 64.5 ± 0.5 kcal/mol
reaction energy: 18.7 ± 0.5 kcal/mol

reactant: C[C@H](CF)[C@H](O)S
product: C=C(C)C(O)S.F
barrier: 64.6 ± 0.5 kcal/mol
reaction energy: 11.7 ± 0.5 kcal/mol

reactant: C[C@H](CF)[C@H](O)S
product: CC[C@H](F)[C@H](O)S
barrier: 90.0 ± 0.5 kcal/mol
reaction energy: -0.1 ± 0.5 kcal/mol

reactant: C=N[C@]1(O)NCC=C[C@@H]1C
product: C=NC(=O)C(C)/C=C\CN
barrier: 40.9 ± 0.7 kcal/mol
reaction energy: 7.6 ± 0.7 kcal/mol

reactant: C=N[C@]1(O)NCC=C[C@@H]1C
product: C/C=C/C1CN=C(O)NC1
barrier: 41.5 ± 0.7 kcal/mol
reaction energy: -17.1 ± 0.7 kcal/mol

reactant: C=N[C@]1(O)NCC=C[C@@H]1C
product: C=NC1=NCC=CC1C.O
barrier: 46.0 ± 0.7 kcal/mol
reaction energy: 8.9 ± 0.7 kcal/mol

reactant: C=N[C@]1(O)NCC=C[C@@H]1C
product: C=N[C@]12NC[C@H](C[C@@H]1C)O2
barrier: 74.1 ± 2.1 kcal/mol
reaction energy: -1.4 ± 0.7 kcal/mol

reactant: C=N[C@]1(O)NCC=C[C@@H]1C
product: C=NC(=O)NC/C=C\CC
barrier: 76.6 ± 0.7 kcal/mol
reaction energy: -6.8 ± 0.7 kcal/mol

reactant: C[C@H](C#CCO)[C@@H](F)CN
product: CC(C#CCO)/C=C/N.F
barrier: 63.7 ± 0.7 kcal/mol
reaction energy: 11.7 ± 0.7 kcal/mol

reactant: C[C@H](C#CCO)[C@@H](F)CN
product: C=C=C=C(C)C(F)CN.O
barrier: 71.2 ± 0.7 kcal/mol
reaction energy: 16.1 ± 0.7 kcal/mol

reactant: C[C@H](C#CCO)[C@@H](F)CN
product: C[C@H](/C=C1\CO1)[C@@H](F)CN
barrier: 79.5 ± 0.7 kcal/mol
reaction energy: 5.9 ± 0.7 kcal/mol

reactant: C[C@H](C#CCO)[C@@H](F)CN
product: C[C@@H]1C=C(CO)NC[C@@H]1F
barrier: 80.4 ± 0.7 kcal/mol
reaction energy: -34.1 ± 0.7 kcal/mol

reactant: CC(=N)CCO.C[Si](C)(C)C=O
product: C=C(CCO)NC(O)[Si](C)(C)C
barrier: 25.9 ± 0.8 kcal/mol
reaction energy: -9.1 ± 0.8 kcal/mol

reactant: CC(=N)CCO.C[Si](C)(C)C=O
product: CC(CCO)N[Si](C)(C)C.[C-]#[O+]
barrier: 28.9 ± 0.9 kcal/mol
reaction energy: -37.4 ± 0.8 kcal/mol

reactant: CC(=N)CCO.C[Si](C)(C)C=O
product: CC(=N)CCOC(O)[Si](C)(C)C
barrier: 40.2 ± 0.9 kcal/mol
reaction energy: -11.8 ± 0.8 kcal/mol